Calculated relative energies of isomers, kcal/mol (gas phase, electronic energies; best shapes found; from a machine-learned potential, ±0.6 kcal/mol)

isomer,energy
CC(=O)C(C)(NN)ONC=O,0.0
CC(=O)[C@@]1(C)ON[C@H](O)N1N,2.6
CC(=O)C(C)(NN)O/N=C\O,3.8
C[C@]12ON[C@H](O)N1N[C@@]2(C)O,10.5
C=C(O)[C@@]1(C)ON[C@H](O)N1N,13.9

isomer,energy
CONCN/C(C)=C\C(C)=O,0.0
C=C/C(O)=C(\C)NCNOC,21.9
CONCN/C(C)=C1\OC1C,46.7

isomer,energy
C=CC(=C)SSCl,0.0
C=CC(CCl)=S=S,1.3
C=CC(=S)CSCl,6.1
ClSSC1=CCC1,7.9

isomer,energy
CSC1(CPBr)CC1,0.0
CSC1(C)CP1CBr,6.3
CC/C(=P/CBr)SC,7.7
CSC1(PCBr)CC1,15.7
C=[PH](Br)C1(SC)CC1,26.1